Lowest calculated barriers found (gas phase, no zero-point energy; products apart; from a machine-learned potential, ±0.7 kcal/mol)

reactant: CC(=O)N1CCNC1(C)F
product: CC(=O)N1CCN=C1C.F
barrier: 30.8 kcal/mol
reaction energy: +8.3 kcal/mol

reactant: CC(=O)N1CCNC1(C)F
product: C=C1NCCN1C(C)=O.F
barrier: 35.5 kcal/mol
reaction energy: +19.7 kcal/mol

reactant: CC(=O)N1CCNC1(C)F
product: C/C(O)=N/CC/N=C(/C)F
barrier: 45.1 kcal/mol
reaction energy: +17.6 kcal/mol

reactant: CC(=O)N1CCNC1(C)F
product: C=C(F)NCC/N=C(\C)O
barrier: 56.3 kcal/mol
reaction energy: +29.6 kcal/mol

reactant: CC(=O)N1CCNC1(C)F
product: CC(=O)NCC/N=C(/C)F
barrier: 65.3 kcal/mol
reaction energy: +5.9 kcal/mol